Isomers, calculated energies in kcal/mol (gas phase, electronic energies; best shapes found; machine-learned potential, ±0.6 kcal/mol)

isomer,energy
CC/C=C/C(=O)F,0.0
CC/C=C\C(=O)F,1.7
CC/C=C1/OC1F,48.0

isomer,energy
N#C[C@]1(F)OC[C@H]1N,0.0
N=C=C(F)C(N)C=O,20.2
N=C=C(F)OCC=N,37.0
NC1COC(F)=C=N1,44.2

isomer,energy
C/C=C1\BNC(Br)C1,0.0
B/N=C(\Br)C/C=C/C,29.6
C/C=C/CC1(Br)BN1,45.1

isomer,energy
N=C1CSCC1=S,0.0
CC(=N)C(S)=C=S,14.2
CC(=N)C(=S)C=S,17.6
C/C(N)=C1\SC1=S,18.9

isomer,energy
C=C(C)C(F)=C(C)C,0.0
CC1=C(F)C(C)(C)C1,5.2
C=C(C)[C@]1(F)C[C@@H]1C,10.3

isomer,energy
C[C@@]1(F)C[C@@H]2C[C@H]1[C@@H](Cl)[C@@H]2N,0.0
C[C@H]1[C@@H](Cl)C(N)=CC[C@@]1(C)F,3.6
CCC(C)(F)/C=C/C(N)=C/Cl,20.2
C=CC(C)(F)CC/C(N)=C/Cl,24.9